Addition, calculated barrier and reaction energy (gas phase, no zero-point energy; relative to separate molecules; closed-shell steps only; from a machine-learned potential)

(barrier, reaction energy; eV)
CN1NC=C1N=O.N#CC1C[SiH2]1 → CN1NC/C1=N/O[Si@@H]1C[C@H]1C#N: 0.99 ± 0.04, -2.99 ± 0.04
C=CCC[Si-]=[NH2+].O=C1NCOS1 → C=CCC[Si-](N)[N+]1=C(O)SOC1: 2.09 ± 0.04, -0.34 ± 0.04
C=C=NNBC.OC1CNCO1 → CBN/N=C(/C)N1COC(O)C1: 2.06 ± 0.04, -1.55 ± 0.04
C#C[C@@H]1[C@H]2C[C@@H]12.CSCC(=O)O → CS/C=C(/O)O/C=C/[C@@H]1[C@H]2C[C@@H]12: 2.16 ± 0.04, 0.04 ± 0.04
CC1=C(N)C1O.CCC(O)C#N → CC[C@@H](C#N)O[C@]1(C)[C@@H](N)[C@@H]1O: 2.25 ± 0.04, -1.26 ± 0.04
CC(F)/C=C/N.NC(=C=S)CCl → C[C@@H](F)[C@H](C=N)[C@](N)(C=S)CCl: 1.73 ± 0.09, -1.13 ± 0.04
CN/N=C/CS.N=C1CNC1N → C/N=N/[C@@H](CS)[C@@]1(N)CN[C@@H]1N: 0.99 ± 0.04, -0.83 ± 0.04
CN1C=C1N.N/C=C\SC=O → CN1C(=[NH2+])[C@@H]1[C@H]([O-])S/C=C\N: 0.34 ± 0.03, -0.75 ± 0.03
C=C(S)S.S=C1C=C(Br)N1 → S=C(S)CC1(Br)CC(=S)N1: 0.76 ± 0.03, -2.32 ± 0.03
C=C1NC1CO.O=C(Cl)SC=S → C=C1NC1COSCSC(=O)Cl: 2.15 ± 0.04, -0.13 ± 0.04
CN1NC=C1N=O.N#CC1C[SiH2]1 → CN1N=C[C@@]1(N=O)C(=N)[C@@H]1C[SiH2]1: 1.23 ± 0.04, -0.46 ± 0.04
C#Cc1coc(Cl)n1.C=C(O)PCO → O=C(C/C=C/c1coc(Cl)n1)PCO: 1.24 ± 0.04, -2.19 ± 0.04
CC(Br)=C=O.O=c1[nH]occ1O → C[C@@H](Br)C(=O)[C@@H]1ONC(=O)C1=O: 1.18 ± 0.04, -1.06 ± 0.04
CC(Br)=C=O.O=c1[nH]occ1O → C=C(Br)C(=O)C1(O)CONC1=O: 2.10 ± 0.04, -0.67 ± 0.04
C=C=C(Br)OC.[SiH3]C/C=C/S → C=C[C@@](Br)(OC)[C@@H](C=S)C[SiH3]: 0.75 ± 0.03, -1.81 ± 0.03